Calculated reactions (gas phase, electronic energies; relative to separate molecules; closed-shell steps only; machine-learned potential)

reactant: C/N=C1\[C@@H](SS)[O:1][C@@H:2]([SH:3])[C@@H]1Br
product: C/N=C(\[C@@H](SS)[OH:1])[C@@H](Br)[CH:2]=[S:3]
bonds: broken O1–C2, S3–H4; formed O1–H4
barrier: 178 ± 3 kJ/mol

reactant: C/[N:1]=C1\[C@@H](SS)O[C@@H]([SH:2])[C@@H]1Br
product: C/[NH+:1]=C1\[C@@H](SS)O[C@@H]([S-:2])[C@@H]1Br
bonds: broken S2–H3; formed N1–H3
barrier: 180 ± 3 kJ/mol

reactant: S[C@@H]1O[C@H:2]([S:3]S)/C(=N\[CH3:1])[C@H]1Br
product: S[C@@H]1O[CH:2]=C(N=[CH2:1])[C@H]1Br.S[SH:3]
bonds: broken C1–H4, C2–S3; formed S3–H4
barrier: 200 ± 3 kJ/mol

reactant: C/N=C1\[C@@H](SS)O[C@@H:1]([SH:2])[C@@H:3]1Br
product: C/N=C1\C(SS)O[CH:1]=[C:3]1Br.[SH2:2]
bonds: broken C1–S2, C3–H4; formed S2–H4
barrier: 262 ± 3 kJ/mol

reactant: C/N=C1/[C@@H](Br)[C@H](S)O[C@@H:1]1[S:2][SH:3]
product: C/N=C1/[C@@H](Br)[C@H](S)O[C:1]1=[S:2].[SH2:3]
bonds: broken C1–H4, S2–S3; formed S3–H4
barrier: 286 ± 3 kJ/mol

reactant: C1C[C@H:3]2ON[C@@H]12.N#CC(C#[CH:1])=[CH2:2]
product: N#CC(=C=[CH2:1])[CH2:2][C@@:3]12CC[C@@H]1NO2
bonds: broken C3–H4; formed C1–H4, C2–C3
barrier: 239 ± 9 kJ/mol

reactant: C1C[C@@H:3]2NO[C@H]12.N#CC(C#[CH:1])=[CH2:2]
product: N#CC(=C=[CH2:1])[CH2:2][C@:3]12CC[C@H]1ON2
bonds: broken C3–H4; formed C1–H4, C2–C3
barrier: 241 ± 9 kJ/mol

reactant: BrCOC(C=[CH2:1])=[S:2]
product: BrCOC1=C[CH2:1][S:2]1
bonds: formed C1–S2
barrier: 163 ± 2 kJ/mol

reactant: S=[C:2](C=[CH2:1])[O:3][CH2:4]Br
product: Br[CH:4]=[O:3].S=[C:2]=C[CH3:1]
bonds: broken C2–O3, C4–H5; formed C1–H5
barrier: 243 ± 2 kJ/mol

reactant: C=[CH:1]C(OCBr)=[S:2]
product: C=[C:1]=C(OCBr)[SH:2]
bonds: broken C1–H3; formed S2–H3
barrier: 292 ± 2 kJ/mol

reactant: S=C(O[CH2:3]Br)[CH:2]=[CH2:1]
product: S=C1O[C@@H:3](Br)[C@H:2]1[CH3:1]
bonds: broken C3–H4; formed C1–H4, C2–C3
barrier: 386 ± 2 kJ/mol

reactant: CC[C@H](F)[C@](C)(O)C(=[CH2:1])[OH:2]
product: CC[C@H](F)[C@](C)(O)C([CH3:1])=[O:2]
bonds: broken O2–H3; formed C1–H3
barrier: 241 ± 3 kJ/mol

reactant: CC[C@H](F)[C@@](C)([C:2](O)=[CH2:1])[OH:3]
product: CC[C@H](F)[C@@]1(C)[C@@:2](O)([CH3:1])[O:3]1
bonds: broken O3–H4; formed C1–H4, C2–O3
barrier: 254 ± 3 kJ/mol

reactant: C[C@@:2](O)(C(O)=[CH2:1])[C@@H:3](F)[CH2:4]C
product: C/[C:2](O)=C(\O)[CH3:1].C/[CH:4]=[CH:3]\F
bonds: broken C2–C3, C4–H5; formed C1–H5
barrier: 259 ± 3 kJ/mol

reactant: C=[C:1]([OH:2])[C@@:3](C)(O)[C@@H](F)CC
product: C=[C:1]=[O:2].CC[C@H](F)[C@H:3](C)O
bonds: broken C1–C3, O2–H4; formed C3–H4
barrier: 407 ± 3 kJ/mol

reactant: CN1O[PH:2][CH2:1]1.O=C(S)[C:4](=S)[NH2:3]
product: CN1O[PH:2][NH2+:3][C:4]([S-])(C(=O)S)[CH2:1]1
bonds: broken C1–P2; formed C1–C4, P2–N3
barrier: 242 ± 3 kJ/mol

reactant: C[C@:1]1([Cl:2])[C@H](O)C[NH:3]1
product: C[C:1]1=[N:3]CC1O.[ClH:2]
bonds: broken C1–Cl2, N3–H4; formed Cl2–H4
barrier: 93 ± 2 kJ/mol

reactant: O[C@@H]1C[NH:4][C@@:2]1([CH3:1])[Cl:3]
product: OC1C[NH:4][C:2]1=[CH2:1].[ClH:3]
bonds: broken C1–H5, C2–Cl3, N4–H6; formed Cl3–H6, N4–H5
barrier: 289 ± 2 kJ/mol

reactant: C[C@@:1]1(Cl)NC[C@H:2]1[OH:3]
product: C[CH:1](Cl)NC[CH:2]=[O:3]
bonds: broken C1–C2, O3–H4; formed C1–H4
barrier: 345 ± 2 kJ/mol

reactant: CC[CH:3](C(C)=[CH2:4])[CH2:2]N=[CH2:1]
product: CC/[CH:3]=C(/C)[CH2:4][CH2:1]N=[CH2:2]
bonds: broken C2–C3; formed C1–C4
barrier: 162 ± 3 kJ/mol

reactant: CC[CH:3](C[N:2]=[CH2:1])C(C)=[CH2:4]
product: CC[C:3]1=C(C)[CH2:4][CH2:1][NH:2]C1
bonds: broken C3–H5; formed C1–C4, N2–H5
barrier: 235 ± 3 kJ/mol

reactant: C=N[CH2:1]C(CC)[C:2](C)=[CH2:3]
product: C=N[C@H:1]1[C@@H](CC)[C:2]1(C)[CH3:3]
bonds: broken C1–H4; formed C1–C2, C3–H4
barrier: 323 ± 9 kJ/mol

reactant: C[C:1]1=[C:2]([NH2:3])[S:4]1
product: C[C:1](=[C:2]=[S:4])[NH2:3]
bonds: broken C1–S4, C2–N3; formed C1–N3
barrier: 131 ± 2 kJ/mol

reactant: NC1=[C:2]([CH3:1])[S:3]1
product: NC(=[C:2]=[CH2:1])[SH:3]
bonds: broken C1–H4, C2–S3; formed S3–H4
barrier: 159 ± 1 kJ/mol